Loss of fluoromethane: 9 computed examples (electronic energies, gas phase; products apart; closed-shell steps only; machine-learned potential)

(reaction energy; eV)
C[O+](c1ccc(CN)cc1)[B-](F)(F)F>>CF.NCc1ccc(OB(F)F)cc1  0.77 ± 0.04
C=NCC(N)CF>>C=NCC=N.CF  1.02 ± 0.02
C=NC(C)(CF)C(C)C>>C=NC(C)=C(C)C.CF  0.88 ± 0.03
CCC(O)(CF)CCl>>CCC(=O)CCl.CF  0.70 ± 0.02
CCC(C)(C)CF>>CC=C(C)C.CF  1.08 ± 0.02
CCC(C)(C)CF>>C=C(C)CC.CF  1.12 ± 0.02
CCC(C)(C)F>>C=C(C)C.CF  1.35 ± 0.02
CCC(C)(C)C(F)F>>CC/C(C)=C/F.CF  1.51 ± 0.02
CCC(C)(C)C(F)(F)F>>CCC(C)=C(F)F.CF  1.96 ± 0.03